Loss of ethylene, calculated (electronic energies, gas phase; products apart; closed-shell steps only)

barrier, reaction energy in kcal/mol
CC/N=C(\Br)N(C)N → C=C.CN(N)C(=N)Br: 76.8 ± 0.6, 21.5 ± 0.6
C=CC(C)(/C=C/C)CC → C/C=C/C(C)=C/C.C=C: 55.3 ± 0.4, 18.7 ± 0.4
CCC(=C=N)C=N → C=C.N=CC#CN: 68.9 ± 0.5, 43.1 ± 0.5
CCN(CO)C(=O)F → C=C.OC/N=C(/O)F: 67.0 ± 0.6, 45.1 ± 0.6
CCOCCCO → C=C.OCCCO: 73.2 ± 0.3, 18.6 ± 0.3
CCC(=C=C(C)C=O)CF → C=C.CC(C#CCF)C=O: 63.8 ± 0.7, 37.0 ± 0.7